Computed reactions, easiest found (electronic energies, gas phase; products apart; closed-shell steps only; ±0.7 kcal/mol)

**ClC1=C2CC2CO1**
  O=C(Cl)[C@@]12C[C@@H]1C2   barrier 20 kcal/mol; energy change -34 kcal/mol  ([1,3] shift of a group)

---

**CC[C@H]1CNC[C@@]1(C)C=N**
  C=NCC(CC)/C(C)=C\N   barrier 41 kcal/mol; energy change +14 kcal/mol
  C#N.CC[C@H]1CNC[C@@H]1C   barrier 106 kcal/mol; energy change +9 kcal/mol  (loss of hydrogen cyanide)

---

**N#COCSC(=O)F**
  N#COCOC(F)=S   barrier 68 kcal/mol; energy change +16 kcal/mol  ([1,3] shift of a group)
  O=C1N=C(F)OCS1   barrier 74 kcal/mol; energy change -14 kcal/mol

---

**C=CC(C)=C=C(C)N=C=O**
  CC1=CC/C1=C(\C)N=C=O   barrier 36 kcal/mol; energy change -8 kcal/mol  (ring closure (ring of 4))
  C=CC(=C)/C=C(/C)N=C=O   barrier 67 kcal/mol; energy change -13 kcal/mol  ([1,3] hydrogen shift)
  C=CC1=C(/C(C)=N\C=O)C1   barrier 70 kcal/mol; energy change +29 kcal/mol